Computed activation energies (electronic energies, gas phase; closed-shell steps only; ±0.7 kcal/mol)

From COC(=O)Cc1ccc(N)cc1
* COC(=O)CC1=CCC(=N)C=C1, activation energy 81.7 kcal/mol  (hydrogen shift)
* C=O.Nc1ccc(C[C]O)cc1, activation energy 107.0 kcal/mol  (loss of formaldehyde)

* * *

From CC#CCOC(=O)CC#CC
* C=C=C(C)OC(=O)CC#CC, activation energy 44.5 kcal/mol  ([3,3] sigmatropic shift)
* CC#C/C=C(/O)OCC#CC, activation energy 68.5 kcal/mol  ([1,3] hydrogen shift)
* CC#CCOC1C=C=C(C)O1, activation energy 87.2 kcal/mol

* * *

From O=C(CCO)OCBr
* C=C(O)OCBr.C=O, activation energy 49.7 kcal/mol  (loss of formaldehyde)
* Br.COC(=O)CC=O, activation energy 68.9 kcal/mol  (loss of hydrogen bromide)
* OC/C=C(/O)OCBr, activation energy 78.2 kcal/mol  ([1,3] hydrogen shift)
* O=C=CCO.OCBr, activation energy 80.2 kcal/mol
* O=CBr.O[C]CCO, activation energy 100.4 kcal/mol

* * *

From O=C(COO)OCCl
* OC1(OCCl)COO1, activation energy 52.4 kcal/mol
* O=C1COO1.OCCl, activation energy 59.0 kcal/mol
* OO/C=C(/O)OCCl, activation energy 73.6 kcal/mol  ([1,3] hydrogen shift)

* * *

From N#CCCOC(=O)CCF
* C=CC(=O)OCCC#N.F, activation energy 59.4 kcal/mol  (loss of hydrogen fluoride)
* C=CC#N.O=C(O)CCF, activation energy 70.1 kcal/mol
* N#CCCO/C(O)=C\CF, activation energy 73.7 kcal/mol  ([1,3] hydrogen shift)
* N#CCCO.O=C=CCF, activation energy 77.4 kcal/mol
* N=C=CCOC(=O)CCF, activation energy 92.0 kcal/mol

* * *

From CC#CCC(=O)OCN(C)C
* CC#C/C=C(/O)OCN(C)C, activation energy 71.5 kcal/mol  ([1,3] hydrogen shift)
* C=C=C1CC1(O)OCN(C)C, activation energy 73.7 kcal/mol
* Cc1ccc(OCN(C)C)o1, activation energy 75.1 kcal/mol
* CC1=C=CC(OCN(C)C)O1, activation energy 87.8 kcal/mol